Calculated reactions, lowest barriers found (gas phase, electronic energies; relative to separate molecules; ±2 kJ/mol)

# C=CC=C.OC1CS1

| product | barrier (kJ/mol) | reaction energy (kJ/mol) |
|---|---|---|
| C/C=C\COC1CS1 | 216 | -55 |
| C=CCCOC1CS1 | 228 | -56 |
| C/C=C\CC1(O)CS1 | 236 | -108 |